Calculated reaction path (gas phase, electronic energies; ±0.5 kcal/mol)

C=CC(C)(N)OC(=O)O → C=CC(C)=N.O=C(O)O

18
reactant, positions in Å
C -1.817 -0.123 1.562
C -0.820 -0.629 0.843
C -0.266 -0.007 -0.411
C -1.031 1.194 -0.915
N -0.175 -0.991 -1.430
O 1.065 0.604 -0.069
C 2.036 -0.206 0.300
O 1.997 -1.409 0.410
O 3.134 0.524 0.543
H -2.317 0.797 1.296
H -2.165 -0.634 2.448
H -0.346 -1.554 1.142
H -1.040 1.984 -0.170
H -2.049 0.902 -1.160
H -0.543 1.575 -1.810
H 0.183 -0.603 -2.292
H 0.401 -1.770 -1.142
H 3.811 -0.108 0.808

18
transition state, 13.7 kcal/mol above the reactant
C -1.904 -0.108 1.492
C -0.919 -0.624 0.756
C -0.599 -0.142 -0.585
C -1.220 1.094 -1.126
N 0.049 -0.954 -1.374
O 1.256 0.812 0.313
C 2.133 -0.065 0.461
O 2.059 -1.296 0.189
O 3.313 0.369 0.984
H -2.505 0.723 1.148
H -2.126 -0.507 2.469
H -0.316 -1.448 1.111
H -0.964 1.920 -0.468
H -2.304 0.988 -1.158
H -0.851 1.308 -2.125
H 0.296 -0.606 -2.288
H 0.788 -1.503 -0.872
H 3.869 -0.415 1.025

18
product, -1.7 kcal/mol relative to the reactant
C -1.942 1.133 1.277
C -0.911 0.512 0.696
C -0.835 0.251 -0.745
C -1.950 0.713 -1.638
N 0.200 -0.369 -1.185
O 1.951 -0.541 1.926
C 2.686 -1.123 1.175
O 2.479 -1.362 -0.113
O 3.863 -1.625 1.580
H -2.797 1.484 0.716
H -1.950 1.303 2.343
H -0.061 0.175 1.276
H -2.049 1.797 -1.587
H -2.897 0.280 -1.320
H -1.760 0.428 -2.670
H 0.150 -0.498 -2.193
H 1.607 -0.967 -0.403
H 4.276 -2.045 0.820

Changing bonds at start, saddle and product (Å; atoms numbered as listed): C3-O6 1.50, 2.27, 3.94; N5-H17 1.01, 1.05, 1.72; O8-H17 2.25, 1.67, 1.00


CC1=C[C@@H]2CC[C@H]1[C@@H]2C → C=C.CC1=CC(C)C=C1 (retro-[4+2] cycloaddition)

23
reactant, positions in Å
C 1.141 0.151 2.348
C 0.516 0.260 1.001
C 0.160 1.355 0.318
C -0.574 0.903 -0.927
C -1.939 0.349 -0.434
C -1.523 -0.921 0.358
C 0.022 -0.932 0.205
C 0.161 -0.417 -1.240
C 1.571 -0.295 -1.781
H 1.395 1.132 2.746
H 0.467 -0.341 3.053
H 2.052 -0.450 2.307
H 0.260 2.380 0.646
H -0.645 1.627 -1.736
H -2.470 1.073 0.180
H -2.577 0.091 -1.281
H -1.957 -1.819 -0.083
H -1.826 -0.882 1.404
H 0.495 -1.886 0.436
H -0.439 -1.030 -1.920
H 2.195 0.309 -1.124
H 1.568 0.169 -2.766
H 2.032 -1.279 -1.880

23
transition state, 49.5 kcal/mol above the reactant
C 1.037 0.190 2.441
C 0.634 0.240 1.002
C 0.243 1.393 0.302
C -0.260 1.030 -0.942
C -2.222 0.176 -0.296
C -1.806 -0.952 0.393
C 0.380 -0.863 0.187
C 0.231 -0.368 -1.228
C 1.577 -0.345 -1.964
H 1.273 1.185 2.816
H 0.228 -0.212 3.055
H 1.908 -0.447 2.592
H 0.213 2.388 0.724
H -0.523 1.729 -1.723
H -2.549 1.053 0.239
H -2.574 0.091 -1.314
H -1.849 -1.921 -0.083
H -1.823 -0.966 1.473
H 0.703 -1.869 0.421
H -0.473 -0.957 -1.814
H 2.308 0.239 -1.409
H 1.463 0.091 -2.956
H 1.962 -1.358 -2.086

23
product, +28.2 kcal/mol relative to the reactant
C 1.005 0.304 2.551
C 0.787 0.351 1.076
C 0.292 1.537 0.359
C 0.199 1.258 -0.953
C -2.939 -0.309 -0.221
C -2.464 -1.367 0.427
C 0.988 -0.630 0.177
C 0.643 -0.154 -1.204
C 1.808 -0.244 -2.191
H 1.693 1.088 2.869
H 0.069 0.462 3.091
H 1.416 -0.656 2.856
H 0.049 2.477 0.834
H -0.125 1.931 -1.733
H -3.009 0.659 0.254
H -3.265 -0.376 -1.250
H -2.385 -2.335 -0.051
H -2.131 -1.299 1.453
H 1.354 -1.623 0.394
H -0.203 -0.734 -1.592
H 2.653 0.336 -1.824
H 1.520 0.148 -3.167
H 2.130 -1.277 -2.323

Changing bonds at start, saddle and product (Å; atoms numbered as listed): C4-C5 1.55, 2.24, 3.58; C6-C7 1.55, 2.20, 3.54